Calculated reactions (electronic energies, gas phase; relative to separate molecules; machine-learned potential)

**C=CCCN=C=O.Cl**

| product | barrier (kJ/mol) | kind |
|---|---|---|
| C=CCCNC(=O)Cl | 90 ± 2 | addition |
| C=CCC/N=C(/O)Cl | 115 ± 2 | addition |
| O=C=NCCCCCl | 182 ± 2 | addition |


**OC(F)=C1CCCCC1**

| product | barrier (kJ/mol) | kind |
|---|---|---|
| F.O=C=C1CCCCC1 | 198 ± 3 | loss of hydrogen fluoride |
| O=C(F)C1CCCCC1 | 244 ± 3 | [1,3] hydrogen shift |
| C=C(CCCC)C(=O)F | 296 ± 3 |  |
| O[C@]1(F)[C@H]2CCCC[C@H]21 | 336 ± 9 |  |
| F[C]C1=CCCCC1.O | 375 ± 3 | loss of water |